Calculated relative energies of isomers, kcal/mol (gas phase, no zero-point energy; best shapes found; ±0.5 kcal/mol)

C[C@@H]1[C@@H](N)C(=O)N1C < CNC(C)C(N)=C=O < C[C@@H]1N(C)[C@@]1(N)C=O
0, 25, 27

Oc1ccon1 < O=c1cco[nH]1 < O=CC1NC1=O < O=C/C=C1\NO1 < OC1=C=CON1
0, 5, 8, 48, 54

C=C(Cl)/C(N)=C/C < C=C(Cl)/C(N)=C\C < CC1CC(Cl)=C1N < CCCC(Cl)=C=N < N[C@@]12C[C@@H]1C[C@H]2Cl
0, 3, 4, 12, 15

CSC1=C(C)C(=O)C1 < C=C(SC)C(C)=C=O < CC1=C(O)CC12CS2 < CSC1=C(C)C(O)=C1
0, 6, 14, 50

C=C(F)C(=C)C=N < C/C(F)=C1\C=NC1 ≈ C/C(F)=C1/C=NC1 < C=C(F)C1=CNC1 < FC1=C2CNC2C1
0, 13, 13, 18, 53

CCC(=O)C(C)=S < C=C(S)C(=O)CC < CC1(S)CCC1=O < C=C1SC1(O)CC < CC/C(O)=C1\CS1 < CCC1(O)CC1=S
0, 1, 5, 18, 19, 33